[R]C(=C)C1CC1: calculated barriers against R (gas phase, no zero-point energy; closed-shell steps only; lowest routes found)

R = 4-fluorophenyl: C=C(c1ccc(F)cc1)C1CC1 → C=C/C=C(\C)c1ccc(F)cc1

barrier, reaction energy (kJ/mol)
silyl: 248 ± 9, -45 ± 2
ethynyl: 256 ± 8, -49 ± 1
2-furyl: 257 ± 9, -48 ± 2
vinyl: 258 ± 8, -49 ± 1
carboxy: 258 ± 8, -51 ± 1
difluoromethyl: 258 ± 9, -44 ± 2
trifluoromethyl: 258 ± 9, -47 ± 3
bromo: 260 ± 9, -45 ± 2
methoxy: 264 ± 8, -45 ± 1
4-fluorophenyl: 271 ± 9, -47 ± 4
2-thienyl: 275 ± 9, -47 ± 3
trifluoromethoxy: 283 ± 9, -43 ± 3